[1,3] hydrogen shift, calculated reaction energy and barrier (gas phase, no zero-point energy; closed-shell steps only; machine-learned potential, ±2 kJ/mol)

(reaction energy, barrier; kJ/mol)
BN1C[SiH2]C1C(C)=S → BN1C[SiH2]/C1=C(/C)S: 6, 198
CC1=NC(N)=C(F)C1 → CC1=[NH+]C([NH-])=C(F)C1: 167, 260
CC=C=C(N)SCC → CC=C=C([NH-])[SH+]CC: 240, 270
CS(=O)(=O)OCCN → C=S(=O)(O)OCCN: 204, 288
COCCOS(C)(=O)=O → C=S(=O)(O)OCCOC: 189, 293
Oc1cc(Br)ccn1 → O=C1CC(Br)=CC=N1: 99, 310